Easiest reactions found, calculated (gas phase, no zero-point energy; products apart; closed-shell steps only; from a machine-learned potential)

Reactant: FC(F)/C=C\C1CCC1
Product: CCC/C=C/C=C(F)F
Barrier: 279 ± 3 kJ/mol
Reaction energy: -22 ± 3 kJ/mol

Reactant: CS/C=C/[SiH3]
Product: CSCC=[SiH2]
Barrier: 286 ± 1 kJ/mol
Reaction energy: 92 ± 1 kJ/mol

Reactant: CS/C=C/[SiH3]
Product: CC([SiH3])C=S
Barrier: 306 ± 8 kJ/mol
Reaction energy: -8 ± 2 kJ/mol

Reactant: CS/C=C/[SiH3]
Product: CSC1=C[SiH2]1.[H][H]
Barrier: 383 ± 2 kJ/mol
Reaction energy: 187 ± 2 kJ/mol

Reactant: C=COOC
Product: C=O.CC=O
Barrier: 71 ± 1 kJ/mol
Reaction energy: -231 ± 1 kJ/mol

Reactant: COC/C=C/c1cccs1
Product: C=CCc1cccs1.C=O
Barrier: 212 ± 3 kJ/mol
Reaction energy: 55 ± 3 kJ/mol

Reactant: COC/C=C/c1cccs1
Product: COCC=C=C1CC=CS1
Barrier: 418 ± 3 kJ/mol
Reaction energy: 144 ± 3 kJ/mol

Reactant: COC/C=C/c1cccs1
Product: C=C=CC(=S)/C=C/COC
Barrier: 452 ± 3 kJ/mol
Reaction energy: 193 ± 3 kJ/mol

Reactant: C=Cc1ccc(F)cc1
Product: FC1=CC2CC=C2C=C1
Barrier: 253 ± 3 kJ/mol
Reaction energy: 184 ± 3 kJ/mol

Reactant: C=Cc1ccc(F)cc1
Product: C=C=C1C=CC(F)C=C1
Barrier: 459 ± 3 kJ/mol
Reaction energy: 171 ± 3 kJ/mol

Reactant: O=S(=O)(O)O/C=C/Cl
Product: O/C=C/Cl.O=S(=O)=O
Barrier: 164 ± 2 kJ/mol
Reaction energy: 92 ± 2 kJ/mol

Reactant: O=S(=O)(O)O/C=C/Cl
Product: O=S1(=O)OCC(Cl)O1
Barrier: 216 ± 2 kJ/mol
Reaction energy: -32 ± 2 kJ/mol

Reactant: O=S(=O)(O)O/C=C/Cl
Product: O=S1(O)(O)OC=C1Cl
Barrier: 320 ± 2 kJ/mol
Reaction energy: 248 ± 2 kJ/mol

Reactant: O=S(=O)(O)O/C=C/Cl
Product: O=S1(O)(O)O/C1=C/Cl
Barrier: 320 ± 2 kJ/mol
Reaction energy: 292 ± 3 kJ/mol

Reactant: O=S(=O)(O)O/C=C/Cl
Product: C#COS(=O)(=O)O.Cl
Barrier: 384 ± 2 kJ/mol
Reaction energy: 176 ± 2 kJ/mol